[R]C(=O)C=O (loss of carbon monoxide): computed barriers for 39 substituents R (gas phase, no zero-point energy; closed-shell steps only; lowest routes found)

R = cyanomethyl: N#CCC(=O)C=O → N#CC[C]O.[C-]#[O+]

barrier, kcal/mol
O=CC(=O)C(=O)O → O=C(O)[C]O.[C-]#[O+]: 57.4 ± 0.3
N#CC(=O)C=O → N#C[C]O.[C-]#[O+]: 57.5 ± 0.4
COC(=O)C(=O)C=O → COC(=O)[C]O.[C-]#[O+]: 58.1 ± 0.3
CSC(=O)C=O → CS[C]O.[C-]#[O+]: 59.2 ± 0.4
O=CC(=O)C(F)(F)F → O[C]C(F)(F)F.[C-]#[O+]: 59.3 ± 0.6
O=CC(=O)S → O[C]S.[C-]#[O+]: 59.5 ± 0.3
Nc1ccc(C(=O)C=O)cc1 → Nc1ccc([C]O)cc1.[C-]#[O+]: 60.1 ± 0.8
C=C(C)C(=O)C=O → C=C(C)[C]O.[C-]#[O+]: 60.2 ± 0.3
O=CC(=O)c1ccc(F)cc1 → O[C]c1ccc(F)cc1.[C-]#[O+]: 60.3 ± 0.8
O=CC(=O)C(F)F → O[C]C(F)F.[C-]#[O+]: 60.3 ± 0.5
O=CC(=O)c1ccc(Cl)cc1 → O[C]c1ccc(Cl)cc1.[C-]#[O+]: 60.3 ± 0.8
O=CC(=O)c1ccccc1 → O[C]c1ccccc1.[C-]#[O+]: 60.4 ± 0.4
O=CC(=O)[SiH3] → O[C][SiH3].[C-]#[O+]: 60.4 ± 0.3
O=CC(=O)c1ccc(C(F)(F)F)cc1 → O[C]c1ccc(C(F)(F)F)cc1.[C-]#[O+]: 60.4 ± 1.0
NC(=O)C=O → N[C]O.[C-]#[O+]: 60.6 ± 0.3
O=CC(=O)C1CO1 → O[C]C1CO1.[C-]#[O+]: 60.6 ± 0.3
O=CC(=O)c1ccncc1 → O[C]c1ccncc1.[C-]#[O+]: 60.7 ± 0.7
C[Si](C)(C)C(=O)C=O → C[Si](C)(C)[C]O.[C-]#[O+]: 61.0 ± 0.6
C=CC(=O)C=O → C=C[C]O.[C-]#[O+]: 61.2 ± 0.2
O=CC(=O)Br → O[C]Br.[C-]#[O+]: 61.2 ± 0.3
O=CC(=O)Cl → O[C]Cl.[C-]#[O+]: 61.5 ± 0.3
N#CCC(=O)C=O → N#CC[C]O.[C-]#[O+]: 61.5 ± 0.5
NC(=O)C(=O)C=O → NC(=O)[C]O.[C-]#[O+]: 61.5 ± 0.5
O=CC(=O)OC(F)(F)F → O[C]OC(F)(F)F.[C-]#[O+]: 61.6 ± 0.6
COCC(=O)C=O → COC[C]O.[C-]#[O+]: 61.8 ± 0.3
CC(C)(C)C(=O)C=O → CC(C)(C)[C]O.[C-]#[O+]: 62.1 ± 0.3
O=CC(=O)C1CC1 → O[C]C1CC1.[C-]#[O+]: 62.1 ± 0.3
O=CC(=O)Oc1ccccc1 → O[C]Oc1ccccc1.[C-]#[O+]: 62.5 ± 0.4
COC(=O)C=O → CO[C]O.[C-]#[O+]: 62.8 ± 0.2
O=CC(=O)CO → O[C]CO.[C-]#[O+]: 62.9 ± 0.2
C=CCC(=O)C=O → C=CC[C]O.[C-]#[O+]: 63.4 ± 0.3
O=CC=O → [C-]#[O+].[CH]O: 63.5 ± 0.2
CC(=O)C=O → C[C]O.[C-]#[O+]: 63.8 ± 0.2
CCC(=O)C=O → CC[C]O.[C-]#[O+]: 63.9 ± 0.2
O=CC(=O)O → O[C]O.[C-]#[O+]: 64.0 ± 0.2
O=CC(=O)CCO → O[C]CCO.[C-]#[O+]: 64.3 ± 0.3
CC(=O)CC(=O)C=O → CC(=O)C[C]O.[C-]#[O+]: 64.4 ± 0.3
O=CC(=O)CC(=O)O → O=C(O)C[C]O.[C-]#[O+]: 64.5 ± 0.3
CC(=O)NC(=O)C=O → CC(=O)N[C]O.[C-]#[O+]: 65.3 ± 0.6